Calculated reaction energies (gas phase, no zero-point energy; reactants and products apart; closed-shell steps only)

Start: CC/N=C\Cl.CNC(=N)OC
→ C/C=N/[C@@H](Cl)[C@](N)(NC)OC: reaction energy -0.28 ± 0.03 eV
→ CCNC(Cl)N/C(=N\C)OC: reaction energy -0.45 ± 0.03 eV
→ CCNC(Cl)/N=C(/NC)OC: reaction energy -0.53 ± 0.03 eV
Start: CC1=C2C[C@@H](CO2)[C@]1(C)O
→ C[C@]12C[C@H](CC1=O)[C@]2(C)O: reaction energy -3.01 ± 0.02 eV
→ C/C(O)=C(\C)[C@]12C[C@H]1CO2: reaction energy -1.30 ± 0.02 eV
Start: C=C=C(F)C(C)C
→ C=C[C@@]1(F)C[C@H]1C: reaction energy -0.25 ± 0.02 eV
→ C=CC(F)=C(C)C: reaction energy -0.83 ± 0.02 eV
→ C=CC.CC#CF: reaction energy 1.73 ± 0.02 eV
→ C=C=C=C(C)C.F: reaction energy 0.66 ± 0.02 eV
→ C#CC(F)=C(C)C.[H][H]: reaction energy 1.36 ± 0.02 eV
→ C=C(C)/C(F)=C/C: reaction energy -0.89 ± 0.02 eV
→ CC1CCC=C1F: reaction energy -1.31 ± 0.02 eV
Start: CC(=O)C(C)([SiH3])N(C)N
→ C/N=C(\C)C(C)=O.N[SiH3]: reaction energy -1.14 ± 0.03 eV
→ C/C(O)=C(\C)[SiH3].CN=N: reaction energy 0.91 ± 0.03 eV
→ C/C(O)=C(/C)[SiH3].C=NN: reaction energy 0.77 ± 0.03 eV
→ CC(=[SiH2])N(C)N.CC=O: reaction energy 1.88 ± 0.03 eV
Start: CCN(N)C#CC(=O)S
→ CCN(N)C#CC(O)=S: reaction energy 0.03 ± 0.03 eV
→ CC[N+](N)=C=CC(=O)[S-]: reaction energy 0.66 ± 0.03 eV
→ C=C.NN=C=CC(=O)S: reaction energy 0.25 ± 0.03 eV
→ NN1[C]C(C(=O)S)CC1: reaction energy -0.50 ± 0.03 eV
Start: C=NC1(C#CC)NC=CO1
→ CC#CC1=NCOC=CN1: reaction energy -0.65 ± 0.03 eV
→ C=N.CC#Cc1ncco1: reaction energy -0.36 ± 0.03 eV
→ C#N.CC=C=C1NC=CO1: reaction energy 0.18 ± 0.03 eV
→ CC#CC1=NCC(C=N)O1: reaction energy -0.95 ± 0.03 eV
Start: C/C=C1\C=C=COC1=O
→ C/C=C1\C=C(C=O)C1=O: reaction energy -0.89 ± 0.02 eV
→ C=Cc1cccoc1=O: reaction energy -2.35 ± 0.02 eV
Start: N=C(O)SN
→ NSC(N)=O: reaction energy -0.61 ± 0.02 eV
→ N=C=O.NS: reaction energy 0.34 ± 0.02 eV
→ N=[C-][S+]=N.O: reaction energy 2.83 ± 0.02 eV
→ N#CSN.O: reaction energy 0.65 ± 0.02 eV
Start: C=C1CC2C=C(O1)C2=O
→ C=C1CC=CC(=C=O)O1: reaction energy -2.31 ± 0.02 eV
→ C=C=C.O=C1C=CC1=O: reaction energy -0.98 ± 0.02 eV
Start: C#CC1=CC(=O)OC1(C)Cl
→ C#CC1=CC(=O)OC1=C.Cl: reaction energy 0.66 ± 0.03 eV
→ CC(=O)C(=C=CCl)C=C=O: reaction energy 0.77 ± 0.03 eV
→ C=C=C=CC(=O)OC(=C)Cl: reaction energy 1.58 ± 0.03 eV
→ C#CC1=C=C(O)OC1(C)Cl: reaction energy 2.66 ± 0.03 eV
→ C#C[C@@]12CC(=O)O[C@]1(Cl)C2: reaction energy 0.86 ± 0.03 eV
Start: CCC(=C=C=C=O)N=O
→ C/C=C(\C#CC=O)N=O: reaction energy -0.13 ± 0.03 eV
→ CC1ON=C1C=C=C=O: reaction energy -0.38 ± 0.03 eV
Start: O=C=C1C/C1=C/Cl
→ O=C1[C@]23C[C@]12[C@@H]3Cl: reaction energy 0.87 ± 0.02 eV
→ O=C1CC1=C=CCl: reaction energy 0.77 ± 0.02 eV
→ O=C1C2=C(C2)C1Cl: reaction energy 2.10 ± 0.02 eV